Calculated relative energies of isomers, kJ/mol (electronic energies, gas phase; best shapes found)

| isomer | energy |
|---|---|
| O=CC1C=NNC1 | 0 |
| O/C=C1\C=NNC1 | 21 ± 2 |
| O[C@@H]1[C@@H]2CN=N[C@H]12 | 76 ± 2 |
| O=CC1[CH-][NH+]=NC1 | 98 ± 2 |
| [O-]/C=C1\C=N[NH2+]C1 | 103 ± 2 |
| O=CC1[C]NNC1 | 146 ± 2 |
| [O-]/C=C1\CN=[NH+]C1 | 211 ± 9 |

| isomer | energy |
|---|---|
| O=C([O-])CCc1ccc(Cl)cc1 | 0 |
| [O-]/C(O)=C\Cc1ccc(Cl)cc1 | 90 ± 4 |
| O=C(O)C[CH-]c1ccc(Cl)cc1 | 95 ± 4 |

| isomer | energy |
|---|---|
| COC(=N)C1CS1 | 0 |
| COC1=CCSN1 | 50 ± 2 |
| C=C/C(=[NH+]\[S-])OC | 98 ± 2 |
| C[OH+]C1=CCS[N-]1 | 318 ± 2 |

| isomer | energy |
|---|---|
| CCC(=N)P(C)CC | 0 |
| C/C=C(/N)P(C)CC | 11 ± 2 |
| CCP(C)C1(N)CC1 | 55 ± 2 |

| isomer | energy |
|---|---|
| CN(C)/C(Br)=C\C=N | 0 |
| CN(C)[C@@H]1N=C[C@H]1Br | 51 ± 2 |
| CN(C)[C@@H](Br)[C@@H]1C=N1 | 92 ± 2 |

| isomer | energy |
|---|---|
| CC(=O)CCCC(=O)[O-] | 0 |
| C/C([O-])=C/CCC(=O)O | 48 ± 2 |
| C/C(O)=C\CCC(=O)[O-] | 67 ± 2 |
| C/C([O-])=C\CCC(=O)O | 68 ± 2 |
| CC(=O)CC/C=C(\[O-])O | 97 ± 2 |